Calculated reactions, lowest barriers found (electronic energies, gas phase; reactants and products apart; closed-shell steps only)

reaction, barrier, reaction energy (kJ/mol)
CSCN1CCC(=O)C(Br)=N1 >> CSC[NH+]1CC=C([O-])C(Br)=N1  255 ± 3  187 ± 3
CSCN1CCC(=O)C(Br)=N1 >> C=S.CN1CCC(=O)C(Br)=N1  280 ± 3  119 ± 3
CSCN1CCC(=O)C(Br)=N1 >> CS/C=N\CCC(=O)C(=N)Br  302 ± 3  -21 ± 3
CSCN1CCC(=O)C(Br)=N1 >> CS/C=N/CCC(=O)C(=N)Br  302 ± 3  -22 ± 3
CSCN1CCC(=O)C(Br)=N1 >> C=C.CSC/N=N/C(Br)=C=O  312 ± 3  233 ± 3
CSCN1CCC(=O)C(Br)=N1 >> CSC[N+]1=NC(Br)C([O-])=CC1  371 ± 3  203 ± 9
O=[N+]([O-])[SiH2]Cl >> O=NO[SiH2]Cl  43 ± 1  -85 ± 2
O=[N+]([O-])[SiH2]Cl >> [O-]/[N+](O)=[SiH]\Cl  205 ± 2  124 ± 1
OC1CCOP1.OC[SiH2]O >> CC[C@H](O)PO[Si@H](O)CO  261 ± 3  -239 ± 3
OC1CCOP1.OC[SiH2]O >> OCCCC(O)PO[SiH2]O  287 ± 3  -211 ± 3